Computed reactions, easiest found (gas phase, electronic energies; products apart; closed-shell steps only; ±2 kJ/mol)

Reactions of CC1C=CP(C)N1
→ C.Cc1ccp[nH]1: activation energy 242 kJ/mol, ΔE -36 kJ/mol  (loss of methane)
→ C/P=C\CC(C)=N: activation energy 244 kJ/mol, ΔE 85 kJ/mol
→ C/P=C\C(C)C=N: activation energy 291 kJ/mol, ΔE 101 kJ/mol
→ C=C/C=C\P(C)N: activation energy 307 kJ/mol, ΔE 52 kJ/mol
→ C[C@@H]1C[C@H]2CP2N1: activation energy 313 kJ/mol, ΔE 10 kJ/mol
→ CC1CC=P(C)=N1: activation energy 315 kJ/mol, ΔE 151 kJ/mol  ([1,4] hydrogen shift)
→ CP1C[C@@H]2C[C@@H]2N1: activation energy 346 kJ/mol, ΔE 48 kJ/mol
Reactions of C[C@@]1(F)/C(=C(/Cl)C(=S)Cl)[C@H]1N
→ CC1(F)SC(Cl)=C(Cl)/C1=C\N: activation energy 52 kJ/mol, ΔE -174 kJ/mol  ([1,5] shift of a group)
→ CC1(F)SC(Cl)=C(Cl)/C1=C/N: activation energy 85 kJ/mol, ΔE -179 kJ/mol  ([1,5] shift of a group)
→ CC1=C(/C(Cl)=C(/Cl)SF)C1N: activation energy 276 kJ/mol, ΔE 107 kJ/mol  ([1,5] shift of a group)